Ring closure (ring of 4), calculated barrier (gas phase, no zero-point energy; closed-shell steps only)

(barrier; kJ/mol)
- C=C(N=O)C(C)=N → CC1=C(N=O)CN1: 166 ± 9
- CC1=NC(=S)[Si](C)(C)CC1 → CC12CC[Si](C)(C)C(=N1)S2: 185 ± 3
- C=C/N=C(/C)Cl → CC1(Cl)CC=N1: 218 ± 2
- C=CC(=O)C(C)[SiH3] → CC([SiH3])C1=CCO1: 231 ± 2
- C/C=C\N=C(C)C → CC1C=NC1(C)C: 201 ± 2
- CO/C(N)=C(/Br)C(C)=O → COC1(N)OC(C)=C1Br: 99 ± 3
- C=N/C(=C/C)C(=C)CC → C=C(CC)C1=NCC1C: 149 ± 3
- C=C(Cl)/C(CC)=N/OC → CCC1=C(Cl)CN1OC: 169 ± 3
- O=CC1(C#CCl)CN1 → O=CC12[C-]=C(Cl)[NH+]1C2: 247 ± 2
- CNCCC(=S)OBr → C[NH+]1CCC1([S-])OBr: 99 ± 2
- CC([SiH3])C=C=C(C=C=O)CN → CC([SiH3])/C=C1/C(=O)C=C1CN: 108 ± 3
- C/N=N/C1=NC(=S)OC1 → CN1N=C2COC(=S)N21: 202 ± 3